[1,4] hydrogen shift: 10 computed examples (gas phase, no zero-point energy; closed-shell steps only; machine-learned potential)

barrier, reaction energy in kJ/mol
C=C(SS)C(O)CCC>>CCCC(O)C(C)=S=S  231 ± 9  -3 ± 3
C=CC(S)=C=N>>C=CC([S-])=C=[NH2+]  172 ± 2  +73 ± 2
C=COC#CN(O)BC>>C=COC=C=[N+]([O-])BC  215 ± 3  +50 ± 3
CCN/C(F)=C(/C#CN)NN>>CC[NH2+]/C(F)=C(/C#CN)[N-]N  186 ± 3  +163 ± 3
CCS[BH-](C#[N+]C)C=O>>C/C=[S+]\[BH-](C=O)/C=N/C  212 ± 3  +101 ± 3
O=C=C(NS)[Si](O)(F)SP>>O=C/C(=[NH+]\[S-])[Si](O)(F)SP  113 ± 3  -19 ± 3
C/C=C(/N=O)C([SiH3])=C=NSC>>CC/C(=N\[O-])C(=[SiH2])C#[N+]SC  259 ± 9  +138 ± 9
CCC1=CC(N)S/C1=C\NC>>CCC1=CC(N)[SH+][C-]1/C=N/C  227 ± 3  +195 ± 3
C=C=N[C@H]1C=N[C@@H]1C>>C=C[N-]C1C=[N+]=C1C  233 ± 2  +172 ± 9
CC(C)=C=CSS>>CC(C)=CC=S=S  86 ± 2  -63 ± 2